Computed reactions, easiest found (gas phase, electronic energies; products apart; closed-shell steps only; from a machine-learned potential)

Start: C=C=C(CC)C(F)S
1. CC#CCC.FC=S; activation energy 158 ± 2 kJ/mol, ΔE = +74 ± 2 kJ/mol
2. C=C[C@@]1(CC)S[C@H]1F; activation energy 178 ± 9 kJ/mol, ΔE = -57 ± 2 kJ/mol
3. C=C=C(C=S)CC.F; activation energy 185 ± 2 kJ/mol, ΔE = +22 ± 2 kJ/mol
4. C#C/C(=C/F)CC.S; activation energy 243 ± 2 kJ/mol, ΔE = +84 ± 2 kJ/mol
5. C=C.CC#CC(F)S; activation energy 246 ± 2 kJ/mol, ΔE = +119 ± 2 kJ/mol
6. C#C/C(=C\F)CC.S; activation energy 266 ± 2 kJ/mol, ΔE = +86 ± 2 kJ/mol
7. C#C/C(=C\S)CC.F; activation energy 269 ± 3 kJ/mol, ΔE = +34 ± 2 kJ/mol
Start: O=C1OC(F)[SiH2]1
1. O=C[SiH2]F.[C-]#[O+]; activation energy 110 ± 2 kJ/mol, ΔE = -152 ± 2 kJ/mol
2. FC1O[SiH2]1.[C-]#[O+]; activation energy 118 ± 2 kJ/mol, ΔE = +14 ± 2 kJ/mol
Start: C/C(O)=C(\C)N(C)CCCl
1. C/N=C(\C)C(C)O.C=CCl; activation energy 242 ± 3 kJ/mol, ΔE = +76 ± 3 kJ/mol
2. C=CN(C)/C(C)=C(/C)O.Cl; activation energy 286 ± 3 kJ/mol, ΔE = +58 ± 3 kJ/mol
3. C.CC(=O)/C(C)=N\CCCl; activation energy 327 ± 3 kJ/mol, ΔE = +12 ± 3 kJ/mol
4. C=C=C(C)N(C)CCCl.O; activation energy 381 ± 3 kJ/mol, ΔE = +134 ± 3 kJ/mol
5. C.CC(=C=O)N(C)CCCl; activation energy 414 ± 3 kJ/mol, ΔE = +108 ± 3 kJ/mol
Start: CCC1CCC=C1NN
1. CCC1CCC/C1=[NH+]\[NH-]; activation energy 196 ± 3 kJ/mol, ΔE = +59 ± 3 kJ/mol
2. C=C.NNC1=CCCC1; activation energy 257 ± 3 kJ/mol, ΔE = +113 ± 3 kJ/mol
3. CCC1CCC/C1=N/N; activation energy 283 ± 3 kJ/mol, ΔE = -31 ± 3 kJ/mol
4. C=C/C(NN)=C(\C)CC; activation energy 384 ± 3 kJ/mol, ΔE = +75 ± 3 kJ/mol